Easiest reactions found, calculated (electronic energies, gas phase; reactants and products apart; machine-learned potential)

reaction, barrier, reaction energy (kcal/mol)
CC(=N)C1(C)CCCO1 >> C/C(N)=C(\C)CCC=O  54.9 ± 0.7  +3.6 ± 0.7
CC(=N)C1(C)CCCO1 >> C=C(N)C1(C)CCCO1  70.7 ± 0.6  +4.1 ± 0.6
CC(=N)C1(C)CCCO1 >> C.CC1(C#N)CCCO1  100.1 ± 0.6  +6.7 ± 0.6
CC(=N)C1(C)CCCO1 >> C[C@]12CC[C@H](O1)[C@]2(C)N  100.7 ± 0.6  +14.3 ± 0.6
C=C=C(N)C(=N)NOC >> C=C=C(N)C(=N)N.C=O  38.5 ± 0.7  -27.8 ± 0.6
C=C(CO)C1(F)CN1 >> C=C(CO)C1=NC1.F  44.1 ± 0.6  +15.7 ± 0.6
C=C(CO)C1(F)CN1 >> C=[NH+][C-](F)C(=C)CO  44.9 ± 0.6  +15.9 ± 0.6
C=C(CO)C1(F)CN1 >> C=C(CO)/C(F)=N/C  59.8 ± 0.6  -22.5 ± 0.6
C=C(CO)C1(F)CN1 >> C/C(CO)=C(/F)C=N  62.4 ± 2.1  -17.3 ± 0.6
C=C(CO)C1(F)CN1 >> C=C(CO)C(=N)CF  65.7 ± 0.6  -15.1 ± 0.6
C=C(CO)C1(F)CN1 >> C=C(CO)C1=CN1.F  67.3 ± 0.6  +48.4 ± 0.6
C=C(CO)C1(F)CN1 >> C=CC1(F)CN1.C=O  93.5 ± 0.6  +20.1 ± 0.6
O=C(F)N1OO1.OCONCF >> OCON(CF)C(O)(F)N1OO1  30.9 ± 0.9  -12.4 ± 0.9
COC1NNC=C1C >> CO.Cc1cn[nH]c1  37.8 ± 0.6  -16.2 ± 0.6
COC1NNC=C1C >> CO[C@H]1N[C@@]1(C)C=N  51.4 ± 2.1  +0.6 ± 0.6
COC1NNC=C1C >> COc1[nH]ncc1C.[H][H]  64.9 ± 0.6  +3.8 ± 0.6
BNC(C)(N)CCC >> [BH2-]=NC(C)([NH3+])CCC  51.0 ± 0.6  +46.2 ± 0.6
BNC(C)(N)CCC >> BN/C(C)=C/CC.N  79.0 ± 0.6  +15.2 ± 0.6
BNC(C)(N)CCC >> B/N=C(/N)CCC.C  92.0 ± 0.6  +14.8 ± 0.6
BNC(C)(N)CCC >> B/N=C(/C)N.CCC  93.4 ± 0.6  +17.0 ± 0.6
CCC/C(NCC)=C(\N)F >> CCCC(=C=N)NCC.F  54.6 ± 0.7  +22.2 ± 0.7
CCC/C(NCC)=C(\N)F >> C.C=N/C(CCC)=C(/N)F  87.8 ± 2.1  +17.7 ± 0.7
C=C/N=C(/OC)C(C)(O)CC >> CC[C@](C)(O)[C@@]1(OC)CC=N1  40.1 ± 0.8  +14.4 ± 0.8
C=C/N=C(/OC)C(C)(O)CC >> CCC(C)=O.CO.[C-]#[N+]C=C  64.8 ± 0.8  +38.7 ± 0.8
C=C/N=C(/OC)C(C)(O)CC >> C=C/N=C(/OC)C(=C)CC.O  68.4 ± 0.8  +12.2 ± 0.8
C=C/N=C(/OC)C(C)(O)CC >> C=C=N/C(OC)=C(\C)O.CC  78.0 ± 0.8  +32.8 ± 0.8